Lowest calculated barriers found (gas phase, electronic energies; relative to separate molecules; ±3 kJ/mol)

reaction, barrier, reaction energy (kJ/mol)
N=C1C=NCO1.O=C1CC2NP12 -> O[C@]1(NC2=C=NCO2)C[C@H]2NP21 | 155 | 126
N=C1C=NCO1.O=C1CC2NP12 -> N=C1OC=N[C@H]1[C@@]1(O)C[C@H]2NP21 | 173 | -70
CC1=C[C@H]2C[C@@H]1[C@]2(Cl)CF -> CC1=C[C@](Cl)(CF)[C@@H]2C[C@H]12 | 139 | -88
CC1=C[C@H]2C[C@@H]1[C@]2(Cl)CF -> C[C@]12C=C[C@@](Cl)(CF)[C@H]1C2 | 140 | -81